Isomers by computed energy, kcal/mol (gas phase, no zero-point energy; best shapes found; ±0.6 kcal/mol)

| isomer | energy |
|---|---|
| CC/C=C\C(=N)C(=N)F | 0 |
| C=C/C=C(\NC)C(=N)F | 3 |
| C/C=C\C(=N\C)C(=N)F | 8 |

| isomer | energy |
|---|---|
| CCCC(=O)Br | 0 |
| CC/C=C(\O)Br | 20 |
| CC/C=C(/O)Br | 20 |

| isomer | energy |
|---|---|
| N=CCC(N)C=O | 0 |
| N/C=C/C(N)C=O | 0 |
| N/C=C/C(N)=C\O | 4 |
| NC[C@H]1N[C@H]1C=O | 14 |
| N/C=C/[C@H]1N[C@@H]1O | 19 |

| isomer | energy |
|---|---|
| C=CC(C=O)N(C)C | 0 |
| C=C/C(=C\O)N(C)C | 3 |
| C=CC(C[O-])=[N+](C)C | 43 |

| isomer | energy |
|---|---|
| CC1(C)OC(=O)CC1Br | 0 |
| C[C@H]1COC(=O)C[C@@H]1Br | 6 |
| C[C@H]1COC(=O)C[C@H]1Br | 7 |
| C=C(C)C(Br)CC(=O)O | 10 |
| C=C1CC(O)(O)CC1Br | 20 |
| C=C(C)C(Br)C=C(O)O | 35 |
| C=C(O)OC/C(C)=C\Br | 47 |

| isomer | energy |
|---|---|
| COC(=O)CC(=O)Br | 0 |
| COC(=O)/C=C(\O)Br | 6 |
| CO/C(O)=C/C(=O)Br | 13 |
| COC(=O)C(Br)C=O | 14 |